Easiest reactions found, calculated (gas phase, no zero-point energy; reactants and products apart; closed-shell steps only; ±2 kJ/mol)

**N#COC1(Cl)OCNO1**

| product | reaction energy (kJ/mol) | barrier (kJ/mol) | kind |
|---|---|---|---|
| C=[NH+][O-].N#COC(=O)Cl | 74 | 92 | retro-[3+2] cycloaddition |
| N#CCl.O=C1OCNO1 | -48 | 200 |  |

**CCC(OC)[SiH2]S**

| product | reaction energy (kJ/mol) | barrier (kJ/mol) | kind |
|---|---|---|---|
| CCC[SiH](S)OC | -193 | 222 |  |
| CCCOC.[SiH2]=S | 95 | 230 |  |
| CCC([OH+]C)[SiH-]S | 222 | 248 | [1,3] hydrogen shift |
| C/C=C/[SiH2]S.CO | 41 | 269 | loss of methanol |
| CCC(O)[SiH2]SC | -34 | 269 |  |
| C/C=C\[SiH2]S.CO | 49 | 277 | loss of methanol |

**C/N=C1\C[C@H](C)[C@@H]1C**

| product | reaction energy (kJ/mol) | barrier (kJ/mol) | kind |
|---|---|---|---|
| C=CC(C)C(=C)NC | 6 | 246 |  |
| C=CC.CC=C=NC | 130 | 275 | retro-[2+2] cycloaddition |

**C#C/C=C/OCC(=C)SC**

| product | reaction energy (kJ/mol) | barrier (kJ/mol) | kind |
|---|---|---|---|
| C#CC(C=O)CC(=C)SC | -63 | 146 | [3,3] sigmatropic shift |
| C#CC=C=O.C=C(C)SC | 17 | 198 |  |

**BC(C)OC=C**

| product | reaction energy (kJ/mol) | barrier (kJ/mol) | kind |
|---|---|---|---|
| [BH3-]C/C=[O+]/C=C | 78 | 113 |  |
| B=CC.CC=O | 79 | 237 | loss of acetaldehyde |

**C=C(Cl)OCC.C=CC1N=C1C**

| product | reaction energy (kJ/mol) | barrier (kJ/mol) | kind |
|---|---|---|---|
| C=C[C@H]1C(=C)N1C[C@@H](Cl)OCC | -53 | 193 | addition |